Calculated reactions, lowest barriers found (gas phase, no zero-point energy; reactants and products apart; closed-shell steps only)

{
 "reactant": "FC12O[PH]1=C2Br.[SiH3]NC1CO1",
 "reactions_ev": [
  {
   "product": "F[C@]12OC[C@H](N[SiH3])[C@@]1(Br)PO2",
   "barrier": 1.08,
   "reaction_energy": -2.61,
   "error": 0.03
  },
  {
   "product": "F[C@]1(N([SiH3])[C@H]2CO2)OP[C@@H]1Br",
   "barrier": 1.58,
   "reaction_energy": -1.35,
   "error": 0.03
  }
 ]
}

{
 "reactant": "CC(/C=C/C#N)=[O+]/C(C)(C)C",
 "reactions_ev": [
  {
   "product": "CC(/C=C/C#N)=[O+]/CC(C)C",
   "barrier": 1.35,
   "reaction_energy": 0.21,
   "error": 0.03
  },
  {
   "product": "C=C(/C=C/C#N)[OH+]C(C)(C)C",
   "barrier": 2.89,
   "reaction_energy": 0.87,
   "error": 0.04,
   "type": "[1,3] hydrogen shift"
  }
 ]
}

{
 "reactant": "NN[C@H](/C=C/[C@H](N)Cl)C(=O)O",
 "reactions_ev": [
  {
   "product": "Cl.N=C/C=C/C(NN)C(=O)O",
   "barrier": 1.09,
   "reaction_energy": 0.75,
   "error": 0.04,
   "type": "loss of hydrogen chloride"
  },
  {
   "product": "N[NH2+]/C=C/[CH-]C(N)Cl.O=C=O",
   "barrier": 1.87,
   "reaction_energy": 1.91,
   "error": 0.03,
   "type": "loss of carbon dioxide"
  },
  {
   "product": "N.N=C(/C=C/C(N)Cl)C(=O)O",
   "barrier": 2.25,
   "reaction_energy": -0.61,
   "error": 0.03,
   "type": "loss of ammonia"
  },
  {
   "product": "NNC(/C=C/C(N)Cl)=C(O)O",
   "barrier": 2.32,
   "reaction_energy": 0.76,
   "error": 0.03
  },
  {
   "product": "NNC/C=C/C(N)Cl.O=C=O",
   "barrier": 3.64,
   "reaction_energy": -0.06,
   "error": 0.03,
   "type": "loss of carbon dioxide"
  },
  {
   "product": "NN[C@@H]1[C@H](/C=C(\\N)Cl)C1(O)O",
   "barrier": 3.73,
   "reaction_energy": 1.39,
   "error": 0.03
  },
  {
   "product": "NNC(=C=O)/C=C/C(N)Cl.O",
   "barrier": 3.77,
   "reaction_energy": 1.63,
   "error": 0.03,
   "type": "loss of water"
  }
 ]
}

{
 "reactant": "CCC(F)(OC)OC",
 "reactions_ev": [
  {
   "product": "CC=C(OC)OC.F",
   "barrier": 1.89,
   "reaction_energy": 1.11,
   "error": 0.02,
   "type": "loss of hydrogen fluoride"
  },
  {
   "product": "CCC(=O)OC.CF",
   "barrier": 3.22,
   "reaction_energy": 0.01,
   "error": 0.02,
   "type": "loss of fluoromethane"
  },
  {
   "product": "C.C=C.COC(=O)F",
   "barrier": 4.04,
   "reaction_energy": 0.67,
   "error": 0.03
  }
 ]
}

{
 "reactant": "C[SiH]1CCC1.ClC1(Cl)NN1",
 "reactions_ev": [
  {
   "product": "C[SiH]1CCCNC(Cl)(Cl)N1",
   "barrier": 1.9,
   "reaction_energy": -4.05,
   "error": 0.09
  },
  {
   "product": "C[Si]1(NC(N)(Cl)Cl)CCC1",
   "barrier": 2.07,
   "reaction_energy": -3.71,
   "error": 0.09
  },
  {
   "product": "CCC[SiH](C)N1NC1(Cl)Cl",
   "barrier": 2.07,
   "reaction_energy": -1.6,
   "error": 0.03
  }
 ]
}

{
 "reactant": "CPC(N)(C=O)CBr",
 "reactions_ev": [
  {
   "product": "CP1[C@H](O)[C@@]1(N)CBr",
   "barrier": 2.07,
   "reaction_energy": 0.35,
   "error": 0.02
  },
  {
   "product": "CPC(N)(Br)CC=O",
   "barrier": 2.32,
   "reaction_energy": 0.01,
   "error": 0.03
  },
  {
   "product": "CP1[C@H](O)[C@]1(N)CBr",
   "barrier": 2.58,
   "reaction_energy": 0.41,
   "error": 0.09
  }
 ]
}